Computed activation energies (gas phase, no zero-point energy; relative to separate molecules; from a machine-learned potential, ±0.03 eV)

Reactions of O=C(F)CS.c1ccoc1
- F[C@]1(CS)O[C@@H]2C=C[C@H]1O2: barrier 1.34 eV
- O=C(F)CSC1C=CCO1: barrier 1.50 eV
- O=C(F)CSC1C=COC1: barrier 1.80 eV
- F/C(=C/S)OC1C=COC1: barrier 1.96 eV
- O=C(CS)[C@H]1C=C[C@@H](F)O1: barrier 2.12 eV
- O=C(F)CSC1CC=CO1: barrier 2.15 eV
- O=C(F)[C@H](S)[C@@H]1C=CCO1: barrier 2.32 eV

* * *

Reactions of O=C(F)Cc1ccco1.c1ccoc1
- O=C(F)C[C@]12C=C[C@H](O1)[C@H]1OC=C[C@H]12: barrier 1.32 eV
- O=C(F)CC1(c2ccco2)C=CCO1: barrier 2.25 eV
- O=C(F)C[C@]1([C@@H]2C=COC2)C=C=CO1: barrier 4.05 eV

* * *

Reactions of O=C(F)CF.c1ccoc1
- FC[C@]1(F)O[C@H]2C=C[C@@H]1O2: barrier 1.28 eV
- O=C(CF)[C@H]1C=CO[C@H]1F: barrier 2.05 eV
- F/C=C(\F)OC1C=COC1: barrier 2.18 eV
- F/C=C(/F)OC1CC=CO1: barrier 2.28 eV
- O=C(F)[C@H](F)[C@@H]1C=CCO1: barrier 2.46 eV